Computed barriers and reaction energies (electronic energies, gas phase; products apart; closed-shell steps only)

BrC1CC(C=[CH2:1])=C[CH2:2]S1 → BrC1C/C(=C/[CH3:1])C=[CH:2]S1 ([1,5] hydrogen shift): broken C2–H3; formed C1–H3; energy change -16 ± 3 kJ/mol, barrier 309 ± 3 kJ/mol

C=CC1=C[CH2:1][S:2][CH:3](Br)C1 → C=C/C(=C/[CH:1]=[S:2])C[CH2:3]Br (rearrangement): broken C1–H4, S2–C3; formed C3–H4; energy change 57 ± 3 kJ/mol, barrier 331 ± 9 kJ/mol

C=CC1=CC[S:1][CH:2](Br)[CH2:3]1 → C=CC(=C/C[SH:1])/[CH:3]=[CH:2]/Br (rearrangement): broken S1–C2, C3–H4; formed S1–H4; energy change 93 ± 3 kJ/mol, barrier 336 ± 3 kJ/mol

C=C(C)C[CH2:4][CH2:3][CH2:2]C#[CH:1] → C(=[CH2:1])=[CH2:2].C=C(C)C[CH:4]=[CH2:3] (fragmentation): broken C2–C3, C4–H5; formed C1–H5; energy change 103 ± 2 kJ/mol, barrier 249 ± 2 kJ/mol

C#CC[CH2:1][CH2:2][CH2:3]C(C)=[CH2:4] → C#CC[CH:1]=[CH2:2].CC(=[CH2:3])[CH3:4] (fragmentation): broken C1–H5, C2–C3; formed C4–H5; energy change 100 ± 2 kJ/mol, barrier 251 ± 2 kJ/mol

CO[C:1](F)=C=[CH:2][S:3][CH3:4] → CO[CH:1](F)C#[CH:2].[S:3]=[CH2:4] (fragmentation): broken C2–S3, C4–H5; formed C1–H5; energy change 117 ± 2 kJ/mol, barrier 198 ± 2 kJ/mol

CO[C:1](=C=CS[CH3:3])[F:2] → CO[C:1]#C[CH-][S+]=[CH2:3].[FH:2] (loss of hydrogen fluoride): broken C1–F2, C3–H4; formed F2–H4; energy change 200 ± 2 kJ/mol, barrier 236 ± 2 kJ/mol

CS[CH:3]=C=C(F)[O:2][CH3:1] → CS[C:3]#CC(F)=[O:2].[CH4:1] (loss of methane): broken C1–O2, C3–H4; formed C1–H4; energy change -58 ± 2 kJ/mol, barrier 249 ± 9 kJ/mol

CS[CH:4]=C=[C:3](F)[O:2][CH3:1] → CS[CH2:4]C#[C:3]F.[CH2:1]=[O:2] (loss of formaldehyde): broken C1–H5, O2–C3; formed C4–H5; energy change 131 ± 2 kJ/mol, barrier 254 ± 2 kJ/mol